Computed reactant, transition state and product (gas phase, no zero-point energy; from a machine-learned potential, ±0.6 kcal/mol)

C=C(Cl)C#CC(N)O → C=C(Cl)C#CC=O.N (loss of ammonia)

Reactant (Å):
C -1.6 2.3 -1.6
C -1.6 1.6 -0.5
Cl -2.8 1.9 0.7
C -0.7 0.5 -0.2
C -0.0 -0.4 0.0
C 0.9 -1.5 0.4
N 1.5 -1.3 1.7
O 1.9 -1.7 -0.6
H -0.8 2.1 -2.4
H -2.3 3.1 -1.8
H 0.3 -2.5 0.3
H 0.8 -0.9 2.3
H 1.8 -2.2 2.1
H 2.5 -1.0 -0.5

Transition state (Å), 41.1 kcal/mol above it:
C -1.8 2.3 -1.5
C -1.8 1.5 -0.5
Cl -3.0 1.6 0.8
C -0.9 0.4 -0.3
C -0.1 -0.5 -0.1
C 0.9 -1.5 0.1
N 1.8 -1.2 1.4
O 2.0 -1.6 -0.7
H -1.1 2.1 -2.3
H -2.5 3.0 -1.7
H 0.4 -2.5 0.3
H 1.6 -0.4 1.8
H 1.8 -2.0 2.1
H 2.5 -1.3 0.5

Product (Å), at 7.0 kcal/mol:
C -1.7 2.4 -1.5
C -1.7 1.4 -0.6
Cl -2.8 1.5 0.8
C -0.9 0.3 -0.6
C -0.2 -0.7 -0.6
C 0.6 -1.9 -0.7
N 1.8 -1.2 1.9
O 1.6 -2.0 -1.4
H -1.0 2.3 -2.3
H -2.3 3.3 -1.4
H 0.3 -2.7 0.0
H 1.5 -0.2 2.2
H 2.0 -1.6 2.8
H 2.7 -1.0 1.4

Bond lengths, start to saddle to product (Å; atoms in order): C6–N7 1.45, 1.56, 2.92; O8–H14 0.96, 1.41, 3.11; N7–H14 2.37, 1.18, 1.01